Calculated relative energies of isomers, kJ/mol (electronic energies, gas phase; best shapes found; from a machine-learned potential, ±3 kJ/mol)

CSB1NCSCC1C  0
CSC1(C)BNCSC1  93
C=NBC(C)(CS)SC  205

CCO[C@H](C)[Si@H](Cl)CC  0
CCO[C@H](C)[Si@@H](Cl)CC  1
CCOC(C)(Cl)[SiH2]CC  145

CC(C)=C(O)/C=N/O  0
CC1(C)C(=O)CN1O  28
C=C(O)C(C)(C)N=O  64
CC(C)=C(O)CN=O  71
C=C(C)C1(O)CN1O  102

CC=C=C=CS[SiH2]CN  0
CC=C=C(C=S)[SiH2]CN  1
C#C/C(=C\C)[NH2+]C[SiH2][S-]  4

CC(=S)C[C@H](C)[C@H](C)CO  0
CC(=S)C(C)(C)C(C)CO  6
C[C@H](CO)[C@@]1(C)C[C@@]1(C)S  41

C/C=C/C=N/C  0
CC1C=CN1C  91
CC1=[N+](C)[CH-]C1  211

CN(CCCO)C(=O)Cl  0
CN1CC[C@H](O)O[C@H]1Cl  36
CCN(C)C(Cl)OC=O  59
CN(CCC=O)C(O)Cl  76

CN(C=O)SCF  0
CNC(F)OC=S  11
CN1SCOC1F  36
C=NC(F)OCS  51
COCS/N=C/F  93
CN1[CH-]OC[S+]1F  195

CNC(=N)OCC(C)SC  0
CSC(C)COC(=N)CN  12
C/N=C(/N)OCC(C)SC  27
CS[C@H](C)CO[C@]1(N)CN1  109

C[C@H]1OCCBS[C@@H]1C  0
C[C@H]1BSCCO[C@@H]1C  10
CC1OCC[S+]2[BH2-]C12C  83
BSCCO/C(C)=C/C  96
CC1=[O+]CCS[BH2-]C1C  109
C=CC1(C)[BH2-][S+]1CCO  144
C=C1[BH2-][SH+]CCOC1C  151